Easiest reactions found, calculated (electronic energies, gas phase; products apart; machine-learned potential, ±0.6 kcal/mol)

Reactant: C=C=CC(=S)C(C)(C)C
Product: CC1(C)C[C@H]2C[C@H]2C1=S
Barrier: 51 kcal/mol
Reaction energy: -24 kcal/mol

Reactant: C=C=CC(=S)C(C)(C)C
Product: C=C=C=C(S)C(C)(C)C
Barrier: 53 kcal/mol
Reaction energy: +9 kcal/mol

Reactant: C=C=CC(=S)C(C)(C)C
Product: C=C(C=C=S)C(C)(C)C
Barrier: 84 kcal/mol
Reaction energy: -9 kcal/mol

Reactant: C=C=CC(=S)C(C)(C)C
Product: C#CC(=S)C(C)(C)CC
Barrier: 100 kcal/mol
Reaction energy: +3 kcal/mol

Reactant: COC(Cl)CP(C)C
Product: CO/C=C/P(C)C.Cl
Barrier: 38 kcal/mol
Reaction energy: +17 kcal/mol

Reactant: COC(Cl)CP(C)C
Product: CO/C=C\P(C)C.Cl
Barrier: 40 kcal/mol
Reaction energy: +20 kcal/mol

Reactant: COC(Cl)CP(C)C
Product: CCl.CP(C)CC=O
Barrier: 74 kcal/mol
Reaction energy: +7 kcal/mol

Reactant: COC(Cl)CP(C)C
Product: C=PC.COC(C)Cl
Barrier: 95 kcal/mol
Reaction energy: +29 kcal/mol